Computed reactant, transition state and product (gas phase, no zero-point energy; machine-learned potential, ±1.6 kJ/mol)

C=CC1=C(CC)CC1=C → C=C=C(C=C)C(=C)CC (ring opening)

21
reactant, positions in Å
C -0.773 -2.190 2.102
C -0.671 -1.683 0.866
C 0.108 -0.512 0.521
C 0.321 0.137 -0.656
C -0.144 -0.044 -2.053
C -1.036 1.113 -2.506
C 1.207 1.205 -0.030
C 0.944 0.442 1.273
C 1.345 0.628 2.529
H -1.377 -3.064 2.297
H -0.257 -1.743 2.939
H -1.204 -2.162 0.053
H -0.679 -0.990 -2.144
H 0.728 -0.105 -2.711
H -1.932 1.166 -1.891
H -0.512 2.063 -2.418
H -1.339 0.988 -3.544
H 0.813 2.222 -0.055
H 2.247 1.207 -0.360
H 1.984 1.464 2.779
H 1.052 -0.033 3.330

21
transition state, 174 kJ/mol above the reactant
C -1.322 -1.687 2.186
C -1.100 -1.149 0.980
C -0.007 -0.237 0.677
C 0.328 0.373 -0.540
C 0.131 -0.164 -1.922
C -0.877 0.655 -2.728
C 1.060 1.534 -0.212
C 0.947 0.287 1.535
C 1.834 0.143 2.500
H -2.162 -2.343 2.357
H -0.674 -1.464 3.023
H -1.769 -1.383 0.159
H -0.186 -1.206 -1.872
H 1.097 -0.150 -2.434
H -1.854 0.648 -2.247
H -0.552 1.692 -2.805
H -0.989 0.255 -3.734
H 0.627 2.261 0.457
H 1.855 1.903 -0.856
H 2.369 0.985 2.913
H 2.069 -0.845 2.884

21
product, 53 kJ/mol relative to the reactant
C -1.535 -1.540 1.869
C -1.106 -0.831 0.822
C 0.179 -0.105 0.749
C 0.604 0.488 -0.547
C 0.238 -0.245 -1.818
C -0.950 0.384 -2.545
C 1.285 1.639 -0.590
C 0.952 0.016 1.812
C 1.718 0.100 2.865
H -2.500 -2.025 1.849
H -0.938 -1.639 2.766
H -1.737 -0.762 -0.054
H 0.028 -1.292 -1.596
H 1.103 -0.234 -2.481
H -1.841 0.402 -1.918
H -0.724 1.413 -2.818
H -1.186 -0.169 -3.453
H 1.508 2.193 0.311
H 1.630 2.045 -1.531
H 1.654 0.943 3.541
H 2.444 -0.672 3.089

Changing bonds at start, saddle and product (Å; atoms numbered as listed): C7-C8 1.53, 2.15, 2.92